Computed reactant, transition state and product (gas phase, no zero-point energy; ±3 kJ/mol)

C#CCSCCN → C=C=C.NCC=S

Reactant (Å):
C -1.497 0.897 -0.376
S -1.052 0.305 1.286
C 0.331 -0.805 0.925
C -1.807 -0.176 -1.308
C -2.027 -1.078 -2.076
C 1.706 -0.154 1.052
N 1.967 0.979 0.178
H -0.705 1.524 -0.781
H -2.372 1.526 -0.218
H 0.243 -1.629 1.633
H 0.173 -1.218 -0.073
H -2.242 -1.867 -2.754
H 1.846 0.181 2.079
H 2.463 -0.915 0.859
H 1.321 1.729 0.388
H 1.830 0.723 -0.791

Transition state (Å), 167 kJ/mol above it:
C -1.980 1.120 -0.345
S -0.778 0.630 1.490
C 0.226 -0.649 1.067
C -1.663 0.090 -1.184
C -0.947 -0.948 -1.325
C 1.683 -0.417 0.678
N 1.939 0.738 -0.163
H -1.584 2.102 -0.574
H -2.952 1.113 0.130
H 0.002 -1.605 1.537
H -0.336 -1.024 -0.240
H -0.750 -1.709 -2.056
H 2.268 -0.312 1.593
H 2.055 -1.308 0.172
H 1.558 1.562 0.285
H 1.439 0.638 -1.038

Product (Å), at +62 kJ/mol:
C -2.162 0.811 -1.048
S -0.392 0.927 2.308
C 0.750 -0.153 1.944
C -1.552 -0.330 -1.224
C -0.930 -1.467 -1.396
C 1.691 -0.097 0.770
N 1.548 0.989 -0.168
H -1.905 1.450 -0.214
H -2.934 1.138 -1.732
H 0.896 -1.017 2.592
H -1.305 -2.378 -0.948
H -0.034 -1.525 -1.998
H 2.706 -0.098 1.180
H 1.594 -1.046 0.237
H 1.574 1.874 0.323
H 0.634 0.942 -0.602

Changing bonds at start, saddle and product (Å; atoms numbered as listed): C1–S2 1.82, 2.25, 3.80; C3–H11 1.09, 1.47, 4.19; C5–H11 2.98, 1.25, 1.08


CC#CC(C)(F)/C(C)=C/O → C=C(C#CC)/C(C)=C/O.F (loss of hydrogen fluoride)

Reactant (Å):
C 3.584 0.491 -0.019
C 2.133 0.623 0.077
C 0.935 0.726 0.166
C -0.529 0.831 0.221
C -1.032 1.794 -0.838
F -0.859 1.412 1.464
C -1.152 -0.544 0.210
C -0.783 -1.427 1.364
C -1.963 -0.912 -0.786
O -2.574 -2.118 -0.930
H 3.848 -0.267 -0.755
H 4.005 0.196 0.940
H 4.040 1.432 -0.319
H -0.563 2.760 -0.672
H -0.768 1.447 -1.834
H -2.112 1.902 -0.756
H -1.161 -1.013 2.299
H -1.172 -2.440 1.269
H 0.300 -1.504 1.451
H -2.210 -0.261 -1.609
H -2.356 -2.674 -0.178

Transition state (Å), 212 kJ/mol above it:
C 3.695 0.337 -0.017
C 2.246 0.413 -0.130
C 1.042 0.486 -0.204
C -0.364 0.545 -0.385
C -0.903 1.690 -1.058
F -0.755 1.717 1.411
C -1.155 -0.569 0.069
C -0.726 -1.300 1.301
C -2.262 -0.879 -0.640
O -3.117 -1.873 -0.364
H 4.088 -0.410 -0.703
H 3.981 0.056 0.995
H 4.150 1.297 -0.255
H -0.968 2.154 0.064
H -0.209 2.243 -1.676
H -1.915 1.608 -1.434
H -0.967 -0.685 2.168
H -1.192 -2.281 1.400
H 0.351 -1.454 1.294
H -2.535 -0.358 -1.544
H -2.874 -2.281 0.474

Product (Å), at +21 kJ/mol:
C 3.731 0.206 -0.143
C 2.287 0.323 -0.315
C 1.092 0.433 -0.455
C -0.333 0.540 -0.580
C -0.884 1.639 -1.138
F -1.107 2.219 1.940
C -1.144 -0.581 -0.057
C -0.750 -1.195 1.255
C -2.191 -0.994 -0.786
O -3.077 -1.964 -0.447
H 4.139 -0.548 -0.813
H 3.970 -0.083 0.880
H 4.222 1.154 -0.354
H -0.921 2.038 1.050
H -0.263 2.412 -1.566
H -1.958 1.749 -1.186
H -1.025 -0.549 2.090
H -1.202 -2.174 1.410
H 0.330 -1.333 1.290
H -2.407 -0.581 -1.760
H -2.898 -2.255 0.450

Changing bonds at start, saddle and product (Å; atoms numbered as listed): C4–F6 1.41, 2.18, 3.12; C5–H14 1.09, 1.21, 2.22; F6–H14 2.54, 1.43, 0.93